Easiest reactions found, calculated (gas phase, electronic energies; reactants and products apart; closed-shell steps only; machine-learned potential)

From C1N[SiH2]CO1.C=C1NC2CN12
→ C[C@@]1(N2COC[SiH2]2)N[C@H]2CN21: Ea = 47.8 ± 0.8 kcal/mol, reaction energy -24.7 ± 0.8 kcal/mol  (addition)


From C/C=C(/CC)CCCCl
→ C=C(CC)CC.C=CCl: Ea = 61.4 ± 0.6 kcal/mol, reaction energy 27.0 ± 0.6 kcal/mol


From S=C(Br)C1CO1
→ BrC1=COCS1: Ea = 45.8 ± 0.4 kcal/mol, reaction energy -13.7 ± 0.4 kcal/mol  ([1,3] shift of a group)
→ [O-]C1C[S+]=C1Br: Ea = 51.4 ± 0.4 kcal/mol, reaction energy 38.2 ± 0.4 kcal/mol  ([1,4] shift of a group)
→ S=C1OC1CBr: Ea = 52.4 ± 0.5 kcal/mol, reaction energy -3.4 ± 0.4 kcal/mol
→ Br.S=C=C1CO1: Ea = 52.8 ± 0.5 kcal/mol, reaction energy 40.2 ± 0.4 kcal/mol  (loss of hydrogen bromide)
→ CC(=O)C(=S)Br: Ea = 64.2 ± 2.1 kcal/mol, reaction energy -25.2 ± 0.4 kcal/mol
→ S/C(Br)=C1\CO1: Ea = 64.4 ± 0.5 kcal/mol, reaction energy 13.3 ± 0.4 kcal/mol  ([1,3] hydrogen shift)


From C#CC1CP1.C/C(S)=C\O
→ C=C([C@@H](O)C(C)=S)[C@@H]1CP1: Ea = 20.6 ± 0.7 kcal/mol, reaction energy -40.8 ± 0.7 kcal/mol  (addition)
→ C=C([C@@H]1CP1)[C@](C)(S)C=O: Ea = 24.5 ± 0.7 kcal/mol, reaction energy -44.4 ± 0.7 kcal/mol  (addition)